[4+2] cycloaddition, calculated (gas phase, no zero-point energy; relative to separate molecules; machine-learned potential)

(barrier; kJ/mol)
- C1=C2NOC2=CC1.NCON=S → NCON1S[C@@H]2C[C@H]1C1=C2NO1: 17 ± 4
- C=C=C1SC1=S.C=N/C(C)=C/Cl → C=C1CN=C(C)[C@@H](Cl)[C@@]12SC2=S: 67 ± 4
- C=CC#COO.N#C/C(F)=C\O → N#C[C@@]1(F)CC=C=C(OO)[C@H]1O: 98 ± 4
- C=C=C=C(Cl)Cl.ClCN1C=CS1 → ClCN1S[C@@H]2CC#CC(Cl)(Cl)[C@@H]21: 122 ± 9
- Cc1ncoc1C.N=C(F)CF → CC1=N[C@@H]2N[C@](F)(CF)[C@@]1(C)O2: 130 ± 4
- C=C=C=CCO.O=C=CP(O)S → O=C1[C@@H](CO)C#CC[C@@H]1P(O)S: 163 ± 4